Substituent effects on [R]C(Br)CC (loss of ethylene), computed (gas phase, electronic energies; closed-shell steps only; lowest routes found; from a machine-learned potential)

R = trifluoromethyl: CCC(Br)C(F)(F)F → C=C.FC(F)(F)CBr

barrier, kJ/mol
CCC(Br)c1ccncc1 → BrCc1ccncc1.C=C: 441 ± 3
CCC(Br)C#N → C=C.N#CCBr: 428 ± 2
CCC(Br)CCl → C=C.ClCCBr: 471 ± 2
CCC(Br)C(F)(F)F → C=C.FC(F)(F)CBr: 452 ± 2
CCC(Br)c1ccc(OC)cc1 → C=C.COc1ccc(CBr)cc1: 453 ± 4
CCCBr → C=C.CBr: 395 ± 8